Calculated reactions, lowest barriers found (electronic energies, gas phase; reactants and products apart; ±0.7 kcal/mol)

reaction, barrier, reaction energy (kcal/mol)
CC(C)(CSS)O/C=N/C=N -> CC(C)=CSS.N=CNC=O | 39 | 0
CC(C)(CSS)O/C=N/C=N -> CC(C)(CSS)N(C=N)C=O | 49 | -11
CC(C)(CSS)O/C=N/C=N -> C#N.CC(C)(CSS)OC=N | 67 | 10
CC(C)(CSS)O/C=N/C=N -> CC(C)(C=S)O/C=N/C=N.S | 69 | 24
CC(C)(CSS)O/C=N/C=N -> CC(C)(CSS)OC=N.[C-]#[NH+] | 79 | 25
COc1ccc(COC(=O)O)cc1 -> C=C1C=CC(OC)=CC1OC(=O)O | 52 | 27
COc1ccc(COC(=O)O)cc1 -> COC1=CCC2(C=C1)COC(=O)O2 | 72 | 25
CCC=O.c1ccncc1 -> C/C=C/OC1C=CC=CN1 | 36 | 19
CCC=O.c1ccncc1 -> CC[C@H]1O[C@H]2C=C[C@@H]1N=C2 | 39 | 17
CCC=O.c1ccncc1 -> CCC1OC2C=CN1C=C2 | 51 | 35
CCC=O.c1ccncc1 -> CCC(=O)C1C=CCC=N1 | 53 | 4
CCC=O.c1ccncc1 -> C/C=C\OC1C=CN=CC1 | 56 | 26
CCC=O.c1ccncc1 -> C/C=C\OC1C=NC=CC1 | 59 | 27
CCC=O.c1ccncc1 -> O=CCCC1C=CCC=N1 | 72 | 9